Calculated start, saddle point and product (gas phase, no zero-point energy; from a machine-learned potential, ±0.6 kcal/mol)

C=C1OC(NC)OC1=S → C=C(O/C=N/C)C(O)=S

Start (Å)
C 2.50 1.70 -0.63
C 1.45 0.89 -0.53
O 0.35 1.16 0.24
C -0.64 0.20 -0.02
N -1.18 -0.27 1.17
C -2.31 -1.18 1.02
O 0.02 -0.83 -0.82
C 1.25 -0.42 -1.17
S 2.26 -1.27 -2.10
H 2.53 2.64 -0.11
H 3.33 1.38 -1.24
H -1.43 0.61 -0.66
H -0.45 -0.64 1.77
H -2.05 -2.10 0.50
H -2.71 -1.42 2.00
H -3.09 -0.68 0.45

Saddle point (Å), 28 kcal/mol above the start
C 2.31 1.38 -0.07
C 1.27 0.79 -0.64
O -0.00 1.41 -0.34
C -0.95 0.74 0.18
N -0.93 -0.51 0.54
C -2.09 -1.18 1.12
O 0.03 -0.71 -1.92
C 1.19 -0.40 -1.59
S 2.65 -1.12 -1.98
H 2.18 2.24 0.57
H 3.29 0.98 -0.28
H -1.85 1.31 0.37
H -0.17 -1.07 0.17
H -1.92 -2.25 1.04
H -2.20 -0.91 2.16
H -2.99 -0.93 0.56

Product (Å), 10 kcal/mol from the start
C 2.24 1.18 0.23
C 1.32 0.60 -0.54
O 0.07 1.24 -0.66
C -1.01 0.75 -0.04
N -1.07 -0.42 0.44
C -2.31 -0.81 1.09
O 0.64 -1.57 -1.27
C 1.55 -0.62 -1.36
S 2.87 -0.77 -2.31
H 2.00 2.07 0.79
H 3.23 0.76 0.27
H -1.81 1.48 -0.03
H -0.01 -1.33 -0.55
H -2.72 -1.69 0.60
H -2.10 -1.08 2.13
H -3.06 -0.01 1.08

Bond lengths, start to saddle to product (Å; atoms in order): C4-O7 1.46, 2.73, 3.09; N5-H13 1.01, 1.01, 1.72; O7-H13 2.63, 2.13, 0.99


CC(C)=C(C)C1NS1 → CC(C)=C(C)/C=[NH+]/[S-] (ring opening)

Start (Å)
C 0.18 -1.02 -1.87
C 0.54 -0.18 -0.68
C 1.93 0.38 -0.77
C -0.31 0.06 0.34
C -1.73 -0.45 0.38
C 0.12 0.85 1.51
N -0.53 0.71 2.79
S -0.83 2.31 2.03
H -0.01 -0.39 -2.74
H -0.69 -1.66 -1.71
H 1.02 -1.67 -2.12
H 2.11 0.74 -1.78
H 2.13 1.20 -0.09
H 2.67 -0.40 -0.58
H -2.12 -0.66 -0.61
H -2.38 0.31 0.82
H -1.81 -1.36 0.97
H 1.18 1.02 1.63
H -1.39 0.18 2.67

Saddle point (Å), 20 kcal/mol above the start
C 0.22 -1.11 -1.87
C 0.55 -0.24 -0.69
C 1.92 0.37 -0.78
C -0.31 -0.03 0.34
C -1.72 -0.57 0.38
C 0.10 0.76 1.47
N -0.62 0.93 2.58
S -0.72 2.73 2.50
H 0.01 -0.49 -2.74
H -0.61 -1.78 -1.70
H 1.10 -1.71 -2.12
H 2.09 0.71 -1.81
H 2.08 1.21 -0.12
H 2.68 -0.39 -0.58
H -2.04 -0.95 -0.58
H -2.40 0.23 0.66
H -1.82 -1.37 1.12
H 1.08 1.21 1.51
H -1.52 0.47 2.60

Product (Å), -7 kcal/mol from the start
C 0.29 -1.33 -1.76
C 0.56 -0.28 -0.71
C 1.90 0.36 -0.88
C -0.32 0.04 0.27
C -1.70 -0.57 0.39
C 0.03 1.00 1.28
N -0.79 1.35 2.25
S -0.53 2.43 3.51
H 0.09 -0.85 -2.72
H -0.54 -1.99 -1.53
H 1.18 -1.94 -1.89
H 2.03 0.64 -1.93
H 2.05 1.26 -0.29
H 2.69 -0.35 -0.65
H -1.92 -1.25 -0.42
H -2.46 0.21 0.37
H -1.81 -1.12 1.33
H 0.99 1.48 1.32
H -1.70 0.91 2.24

Bond lengths, start to saddle to product (Å; atoms in order): C6-S8 1.81, 2.37, 2.70